Easiest reactions found, calculated (electronic energies, gas phase; products apart; from a machine-learned potential, ±0.6 kcal/mol)

{"reactant": "C[SiH2]C(C)(C)C(O)SO", "reactions_kcal_mol": [{"product": "CC(C)=CSO.C[SiH2]O", "barrier": 40, "reaction_energy": -14}, {"product": "C.CC1(C)[SiH2]OSC1O", "barrier": 50, "reaction_energy": -16, "type": "loss of methane"}, {"product": "C[SiH2]C(C)(C)C(O)=S.O", "barrier": 58, "reaction_energy": -16, "type": "loss of water"}, {"product": "CS[SiH2]C(C)(C)C=O.O", "barrier": 81, "reaction_energy": -19, "type": "loss of water"}, {"product": "C[SiH2]C(C)C.O=CSO", "barrier": 84, "reaction_energy": 8}]}